[1,4] shift of a group, calculated (electronic energies, gas phase; closed-shell steps only; from a machine-learned potential)

(reaction energy; kJ/mol)
CBC(C)NCF → C=[NH+]C(C)[BH-](C)F: -51 ± 2
NON1C(O)=NSC1N → NOS1=NC(O)=NC1N: -66 ± 3
CSCO[O-] → COOC[S-]: -49 ± 2
[O-]OCC1CC1 → [CH-]1CCOOC1: +37 ± 1
COCO[O-] → COOC[O-]: -23 ± 1
CN(C)CO[O-] → C[N-]COOC: +64 ± 2